Isomers, calculated energies in kJ/mol (electronic energies, gas phase; best shapes found)

isomer,energy
BrC=C=CBr,0
C#CC(Br)Br,16 ± 2
BrC1=CC1Br,60 ± 2
Br[C]/C=C\Br,177 ± 8

isomer,energy
CC(=N)C(C)CBr,0
CC(C)(N)/C=C/Br,39 ± 2
C[C@@]1(N)C[C@@H]1CBr,52 ± 2

isomer,energy
CC(=O)/N=C/OC(C)Cl,0
CC(Cl)O/C=N/CC=O,71 ± 3
C[C@@H](Cl)O/C=N/[C@H]1CO1,142 ± 3

isomer,energy
C=C1CC(C)=C(C=O)C1=O,0
CC1=CC(C)=C(C=O)C1=O,9 ± 2
C[C@@]12C[C@]1(C)C(=C=O)C2=O,135 ± 2
C=C1CC1(C)C(=O)C#CO,307 ± 2

isomer,energy
C[SiH](N)O,0
NC[SiH2]O,168 ± 1
C[NH2+][SiH2][O-],198 ± 1
[NH3+]C[SiH-]O,357 ± 1

isomer,energy
CC(=O)[C@@H](C)[C@](C)(F)CF,0
C=C[C@@](C)(O)[C@](C)(F)CF,74 ± 3
C=C([C@H](C)O)[C@](C)(F)CF,76 ± 3
C[C@@H]1O[C@@]1(C)[C@](C)(F)CF,100 ± 3